Isomers, calculated energies in kcal/mol (gas phase, electronic energies; best shapes found; from a machine-learned potential, ±0.6 kcal/mol)

| isomer | energy |
|---|---|
| C=C1NC(F)C(=O)O1 | 0 |
| C=C=NC(F)C(=O)O | 18 |
| C#CNC(F)C(=O)O | 30 |